Calculated reactions, lowest barriers found (gas phase, electronic energies; relative to separate molecules; products in contact; ±0.03 eV)

CN=[N+]=[N-].N=C=NCCCl
→ Cn1nn[nH]/c1=N\CCCl: activation energy 1.11 eV, reaction energy -1.18 eV
→ CN=[N+]=NCCN=C=N.[Cl-]: activation energy 2.35 eV, reaction energy 1.34 eV